[1,5] hydrogen shift: 6 computed examples (electronic energies, gas phase; closed-shell steps only; machine-learned potential, ±2 kJ/mol)

(barrier, reaction energy; kJ/mol)
- CC(=O)/C=C(/[O-])CP(C)C → [CH2-]P(C)CC(=O)CC(C)=O: 176, +154
- C[BH2-]/[NH+]=C\C#CC → CBNC=C=CC: 76, -149
- O/C=C/C=C/C=C/Br → O=C/C=C/C/C=C/Br: 351, -5
- C/N=C\C(=N)Cl → C=N/C=C(\N)Cl: 145, -8
- N#CC/C(O)=C\C=O → N#C/C=C(O)\C=C/O: 114, +3
- CO/C=C/C=C\C=C\C(F)F → CO/C=C/C/C=C/C=C(F)F: 428, +41